Easiest reactions found, calculated (gas phase, no zero-point energy; products apart; closed-shell steps only)

product, barrier, reaction energy (kcal/mol)

Reactions of CC[C@@H]1CC[C@@]1(Cl)SS
CCC1CC=C1SS.Cl	49.6 ± 0.6	21.6 ± 0.6
CCC(CC)C(Cl)=S=S	59.1 ± 0.6	3.0 ± 0.6
C=C.CC/C=C(\Cl)SS	71.0 ± 2.1	26.1 ± 0.6
C/C=C/CCC(Cl)SS	82.8 ± 0.7	-0.6 ± 0.6

Reactions of CC1(CCl)NCCCC1=N
C[C@@]1(CCl)N2CCC[C@]21N	70.1 ± 0.7	15.1 ± 0.7
C/C(=C\Cl)C(=N)CCCN	74.2 ± 0.7	13.3 ± 0.7
C=C(CCl)C(=N)CCCN	77.1 ± 0.7	14.7 ± 0.7
C/C(CCl)=N/CCCC=N	83.5 ± 2.1	15.7 ± 0.7
CCCNC(C)(C#N)CCl	99.3 ± 0.7	3.6 ± 0.7

Reactions of F/C(Br)=N/SOC1=CSSC1
O=C1CSS[C@@H]1[C@](F)(Br)N=S	26.1 ± 0.8	-3.9 ± 2.1